Lowest calculated barriers found (gas phase, electronic energies; reactants and products apart; closed-shell steps only; from a machine-learned potential)

reaction, reaction energy, barrier (kcal/mol)
CC/C(CN)=N/S -> CC/C(CN)=[NH+]/[S-] | 2.6 ± 0.5 | 46.8 ± 0.5
CC/C(CN)=N/S -> C/C=C(\CN)NS | 5.2 ± 0.5 | 65.8 ± 0.5
CC/C(CN)=N/S -> CCC(CN)N=S | 18.5 ± 2.1 | 71.7 ± 0.5
CC(C)=C(C)C(=N)[SiH3] -> C=C(C)/C(C)=C(\N)[SiH3] | -1.9 ± 0.6 | 26.6 ± 0.6
CCSC(C)(N)COC -> C=C(N)COC.CCS | 19.4 ± 0.6 | 46.4 ± 0.6
CCSC(C)(N)COC -> CC[NH2+]C(C)([S-])COC | 19.0 ± 0.6 | 71.7 ± 0.6
CCSC(C)(N)COC -> C=C(COC)SCC.N | 18.4 ± 0.6 | 77.9 ± 0.6
CCSC(C)(N)COC -> CCSC(C)(CO)NC | -5.4 ± 0.6 | 79.8 ± 0.6
CCSC(C)(N)COC -> CC1(N)CCCS1.CO | -4.3 ± 0.6 | 103.0 ± 0.6
CCSC(C)(N)COC -> C.CCSC(=N)COC | 11.1 ± 0.6 | 104.8 ± 0.6
CCSC(C)(N)COC -> CCSC(N)(CC)CO | -10.0 ± 0.6 | 112.9 ± 0.7
CSC(C)SC(=S)C(=O)CS -> CS[C@@H](C)SC(=S)[C@@]1(O)CS1 | 5.7 ± 0.8 | 41.5 ± 0.8
CSC(C)SC(=S)C(=O)CS -> CC=S.CSC(=S)C(=O)CS | 25.3 ± 0.8 | 41.6 ± 0.8
CSC(C)SC(=S)C(=O)CS -> C=S.CSC(C)SC(S)=C=O | 39.4 ± 0.8 | 52.0 ± 0.8
CSC(C)SC(=S)C(=O)CS -> CSC1CS/C(=C(\O)CS)S1 | -1.4 ± 0.8 | 72.4 ± 0.9
CSC(C)SC(=S)C(=O)CS -> CSC(C)SC(=S)/C(O)=C\S | 9.4 ± 0.8 | 72.4 ± 0.8
C=C1OCC1(C)O -> CC1(O)CCC1=O | -17.2 ± 0.3 | 53.2 ± 2.0
C=C1OCC1(C)O -> C[C@@]12OC[C@]1(C)O2 | 11.0 ± 0.3 | 56.3 ± 0.3
C=C1OCC1(C)O -> C=C(C)O.C=C=O | 2.9 ± 0.3 | 63.0 ± 0.3
C=C1OCC1(C)O -> C=C1COC1=C.O | 17.1 ± 0.3 | 74.3 ± 0.3
C=C1OCC1(C)O -> C=C1OC=C1C.O | 21.6 ± 0.3 | 80.4 ± 0.3
C=C/C(N)=C(/N)CN -> C/C=C(N)\C(N)=C/N | 0.1 ± 0.6 | 39.5 ± 0.6
C=C/C(N)=C(/N)CN -> NCC1(N)CC=C1N | 9.2 ± 0.6 | 40.0 ± 0.6
C=C/C(N)=C(/N)CN -> C/C=C(\[NH-])C(=[NH2+])CN | 24.2 ± 0.6 | 60.8 ± 0.6
C=C/C(N)=C(/N)CN -> C=CC(N)C(=N)CN | 5.4 ± 0.6 | 71.2 ± 0.7
C=C/C(N)=C(/N)CN -> NC1=CC[C@@H](N)[C@H]1N | -13.7 ± 0.6 | 74.2 ± 0.7
C=C/C(N)=C(/N)CN -> C=C[C@@]1(N)[C@H](N)[C@@H]1N | 18.4 ± 0.6 | 77.2 ± 0.6
C/C=N/C=C/CC -> CC[C@@H]1C=N[C@H]1C | 8.2 ± 0.5 | 40.7 ± 0.5
C/C=N/C=C/CC -> C=CN/C=C/CC | 5.1 ± 0.5 | 68.8 ± 0.5
C/C=N/C=C/CC -> C/C=C/C=N/CC | -0.4 ± 0.5 | 87.4 ± 0.5
C/C=N/C=C/CC -> CC/N=C/C1CC1 | 9.6 ± 0.5 | 95.6 ± 0.5
C=N/C(S)=C\C.[BH2-]1CC1C1=[NH+]C1 -> BC[C@@H]([C@@H]1CN1)[C@H](C)C(=S)N=C | -34.9 ± 0.8 | 24.1 ± 0.8
C=N/C(S)=C\C.[BH2-]1CC1C1=[NH+]C1 -> BCC[C@@]1([C@](S)(C=C)N=C)CN1 | -21.7 ± 0.8 | 41.1 ± 0.8
C=N/C(S)=C\C.[BH2-]1CC1C1=[NH+]C1 -> C=N/C(S)=C\C.C[N+]#CC1[BH2-]C1 | -13.4 ± 0.8 | 48.5 ± 0.8
C=N/C(S)=C\C.[BH2-]1CC1C1=[NH+]C1 -> C=N[C@@H](S)[C@@H](C)[N+]1=C([C@H]2[BH2-]C2)C1 | -15.7 ± 0.8 | 64.8 ± 0.8
CSC1(C)CCNCO1 -> C=NCCC(C)(O)SC | 9.3 ± 0.6 | 59.0 ± 0.6
CSC1(C)CCNCO1 -> CSC1(C)[CH-]C[NH2+]CO1 | 75.2 ± 0.7 | 80.3 ± 0.7
CSC1(C)CCNCO1 -> CS/C(C)=C\CNCO | 15.6 ± 0.7 | 88.1 ± 0.6
CSC1(C)CCNCO1 -> CCC(C)(OC=N)SC | 5.8 ± 0.6 | 94.7 ± 2.1
CSC1(C)CCNCO1 -> C=NCOC(C)(C)SC | 19.0 ± 0.6 | 114.9 ± 0.7
CC(C)=C(C)[C@@H](F)[C@H](N)S -> CC(C)=C(C)[C@@H](F)[C@H]([NH3+])[S-] | 19.4 ± 0.7 | 33.6 ± 0.7
CC(C)=C(C)[C@@H](F)[C@H](N)S -> CC(C)=C(C)C(F)C=N.S | 19.0 ± 0.7 | 47.1 ± 0.7
CC(C)=C(C)[C@@H](F)[C@H](N)S -> CC(C)=C(C)/C(F)=C/N.S | 16.5 ± 0.7 | 51.5 ± 0.7
CC[C@@](C)(NN)[C@@H](C)Cl -> C=CC(C)(CC)NN.Cl | 18.6 ± 0.6 | 52.7 ± 0.6
CC[C@@](C)(NN)[C@@H](C)Cl -> CC/C(C)=N\N.CCCl | 9.0 ± 0.6 | 98.3 ± 0.6
CC[C@@](C)(NN)[C@@H](C)Cl -> C/C(Cl)=C(\C)NN.CC | 18.0 ± 0.6 | 104.4 ± 0.7
CC(Cl)(N=O)/N=C1/CN1 -> C/C(N=O)=N/C1=NC1.Cl | 22.6 ± 2.1 | 24.1 ± 0.7
CC(Cl)(N=O)/N=C1/CN1 -> C/C(N=O)=N\C1=NC1.Cl | 18.4 ± 2.1 | 28.7 ± 2.1
CC(Cl)(N=O)/N=C1/CN1 -> CC(Cl)(/N=C1/C[N-]1)[NH+]=O | 25.6 ± 0.6 | 36.1 ± 0.6
CC(Cl)(N=O)/N=C1/CN1 -> C=N.[C-]#[N+]C(C)(Cl)N=O | 12.1 ± 0.6 | 40.2 ± 0.6
CC(Cl)(N=O)/N=C1/CN1 -> CN=C=NC(C)(Cl)N=O | -25.1 ± 0.6 | 47.4 ± 0.6